[1,4] hydrogen shift, calculated barrier and reaction energy (gas phase, electronic energies; closed-shell steps only)

(barrier, reaction energy; kcal/mol)
NS[BH2-]C=[NH2+]>>N=C[BH2-][SH+]N  17 ± 1  12 ± 1
CC=C=C(OP)C1=CC1F>>C/C=C\[C-]([O+]=P)C1=CC1F  25 ± 1  2 ± 2
C/[NH+]=C(\C)C(=N)[O-]>>C/N=C(\C)C(N)=O  27 ± 1  -24 ± 1
C=C=C(CO)N(N)CC>>C=C[C-](CO)[N+](=N)CC  29 ± 1  -9 ± 1
C=C=C(NP)C(C)=O>>C=C/C([NH+]=P)=C(/C)[O-]  30 ± 1  -5 ± 1
C=C(S)/C(SCC)=C1\CN1>>C=C([S-])/C(=[S+]/CC)C1CN1  33 ± 1  24 ± 2
C=CN(O)C(C)(C)Br>>C/C=[N+](\[O-])C(C)(C)Br  35 ± 1  -1 ± 1
OC(F)C(=C=S)N=S>>O/C(F)=C(/C#[S+])[N-]S  41 ± 2  22 ± 2
NS[BH2-]C=[NH2+]>>N=[S+][BH2-]CN  54 ± 1  37 ± 1
C=NC(=S)Cl>>[CH]/N=C(\S)Cl  54 ± 1  38 ± 1
NC=C=NCC=O>>NCC#[N+]/C=C\[O-]  55 ± 1  7 ± 1
CPN1CNC=N1>>C/P=[N+]1\CNC[N-]1  56 ± 1  17 ± 1